Calculated barriers (gas phase, no zero-point energy; relative to separate molecules; machine-learned potential)

# O=C(Cl)NO.O=C=C1CNO1

| product | barrier (kcal/mol) |
|---|---|
| O=C(C1=CNO1)C(O)(Cl)NO | 25 ± 1 |

# O=C1C[BH-](/[S+]=C(O)/C=C\S)C1=O

| product | barrier (kcal/mol) |
|---|---|
| O=C=C(O)CBSC(=O)/C=C\S | 6 ± 1 |
| [O+]#CC[BH-](C#[O+])S/C(O)=C/C[S-] | 56 ± 2 |

# CC1C=C(S)C1(O)O

| product | barrier (kcal/mol) |
|---|---|
| C/C=C/C(S)=C(O)O | 33 ± 1 |
| C[C@@H]1[C@H]2C(=S)[C@@]12O.O | 34 ± 1 |
| CC1C=C(S)C1=O.O | 43 ± 1 |
| CC1CC(=S)C1(O)O | 50 ± 1 |
| CC(/C=C/S)C(=O)O | 50 ± 1 |
| C[C@@H]1C[C@@]2(S)O[C@@]12O | 63 ± 1 |
| CC1=CC(S)=C1O.O | 79 ± 1 |

# C[C@@H]1C[C@@](N)(S)[C@H]1O

| product | barrier (kcal/mol) |
|---|---|
| C[C@@H]1C[C@@]([NH3+])([S-])[C@H]1O | 30 ± 1 |
| C[C@@H]1CC(=N)[C@H]1O.S | 47 ± 1 |
| CC([CH-][OH2+])CC(N)=S | 65 ± 1 |
| CC1=CC(N)(S)C1.O | 80 ± 1 |